Isomers, calculated energies in kcal/mol (gas phase, electronic energies; best shapes found; from a machine-learned potential, ±0.6 kcal/mol)

| isomer | energy |
|---|---|
| C=C1CCC1SC | 0.0 |
| C#CCCCSC | 8.8 |
| C=[S+][CH-]C(=C)CC | 23.6 |
| C=C1CC[CH-][S+]1C | 36.1 |

---

| isomer | energy |
|---|---|
| C=N/C=C(/C)N | 0.0 |
| C=N/C=C(\C)N | 2.7 |
| [C-]#[N+]CC(C)N | 6.0 |
| C/N=C\C(C)=N | 6.8 |
| CC1(N)C=NC1 | 14.5 |
| C[C@@]12CN[C@@H]1N2 | 31.4 |

---

| isomer | energy |
|---|---|
| O=C[C@@H]1C[C@H](O)C(=O)N1 | 0.0 |
| NC(=O)/C(O)=C/C=C\O | 6.8 |
| NC(=O)C(O)/C=C\C=O | 8.8 |
| NC(=O)O/C=C\C=C\O | 9.8 |
| N=C(O)C(O)/C=C\C=O | 25.2 |
| NC(=O)[C@@H]1O[C@H]1/C=C\O | 25.6 |
| NC(=O)C(O)C=C=CO | 32.4 |

---

| isomer | energy |
|---|---|
| N#CC(=O)/C=C/CO | 0.0 |
| N#C/C(O)=C/C1CO1 | 15.4 |
| [O-]C1=C=[NH+]C(CO)=C1 | 39.1 |
| [NH+]#C/C([O-])=C/C=C/O | 45.1 |